Calculated start, saddle point and product (electronic energies, gas phase; ±0.6 kcal/mol)

C#C[C@@H](CC)[C@@H](C)Cl → C#C/C(=C\C)CC.Cl (loss of hydrogen chloride)

Reactant (Å):
C 0.06 -0.37 2.52
C 0.14 -0.17 1.33
C 0.18 0.03 -0.12
C -0.27 -1.24 -0.84
C 0.67 -2.41 -0.59
C -0.67 1.26 -0.48
C -0.28 2.51 0.27
Cl -0.51 1.58 -2.24
H 0.01 -0.54 3.57
H 1.21 0.26 -0.40
H -1.28 -1.49 -0.51
H -0.32 -1.03 -1.91
H 0.31 -3.31 -1.10
H 1.67 -2.19 -0.96
H 0.75 -2.64 0.48
H -1.72 1.02 -0.32
H -0.42 2.36 1.34
H 0.77 2.75 0.09
H -0.89 3.35 -0.06

Transition state (Å), 54.7 kcal/mol above it:
C 0.95 -0.08 2.44
C 0.45 -0.05 1.35
C -0.15 -0.05 0.04
C -0.56 -1.40 -0.55
C 0.59 -2.38 -0.59
C -0.80 1.12 -0.41
C -0.76 2.40 0.33
Cl 1.00 1.61 -2.17
H 1.40 -0.10 3.40
H 0.66 0.42 -0.77
H -1.38 -1.80 0.05
H -0.94 -1.22 -1.55
H 0.27 -3.34 -1.01
H 1.40 -2.00 -1.22
H 0.99 -2.57 0.40
H -1.41 1.05 -1.29
H -1.55 2.33 1.09
H 0.18 2.52 0.85
H -0.95 3.24 -0.33

Product (Å), at +11.1 kcal/mol:
C 1.05 -0.22 2.42
C 0.33 -0.17 1.45
C -0.51 -0.16 0.29
C -0.77 -1.50 -0.36
C 0.51 -2.17 -0.86
C -1.02 0.99 -0.19
C -0.82 2.35 0.39
Cl 2.05 1.42 -1.94
H 1.68 -0.26 3.28
H 1.10 0.96 -1.20
H -1.25 -2.15 0.38
H -1.47 -1.36 -1.18
H 0.29 -3.14 -1.29
H 1.00 -1.56 -1.61
H 1.21 -2.32 -0.04
H -1.65 0.92 -1.08
H -1.79 2.80 0.63
H -0.22 2.31 1.29
H -0.33 3.00 -0.33

Bond lengths, start to saddle to product (Å; atoms in order): C3–H10 1.09, 1.24, 2.46; C6–Cl8 1.80, 2.56, 3.56; Cl8–H10 2.85, 1.87, 1.28


CC1=CC(C)=C(N)CO1 → C=C(N)/C(C)=C\C(C)=O (ring opening)

Reactant (Å):
C -1.65 -2.55 0.37
C -0.82 -1.32 0.31
C -0.25 -0.78 -0.78
C 0.39 0.53 -0.72
C 0.63 1.28 -2.00
C 0.66 1.01 0.50
N 1.30 2.23 0.79
C 0.43 0.11 1.68
O -0.74 -0.68 1.52
H -1.73 -3.01 -0.61
H -1.24 -3.27 1.07
H -2.66 -2.29 0.71
H -0.33 -1.30 -1.73
H -0.27 1.77 -2.35
H 1.41 2.03 -1.90
H 0.95 0.59 -2.78
H 1.24 2.91 0.05
H 1.00 2.63 1.66
H 1.29 -0.55 1.83
H 0.27 0.69 2.59

Transition state (Å), 26.9 kcal/mol above it:
C -1.91 -2.25 0.12
C -0.73 -1.37 0.46
C 0.12 -0.95 -0.59
C 0.67 0.34 -0.61
C 0.83 1.07 -1.92
C 0.83 1.01 0.60
N 0.81 2.43 0.64
C 0.87 0.20 1.73
O -0.68 -0.97 1.66
H -1.80 -2.68 -0.87
H -2.01 -3.04 0.86
H -2.82 -1.65 0.15
H -0.02 -1.45 -1.54
H -0.07 1.64 -2.15
H 1.66 1.76 -1.87
H 0.99 0.36 -2.73
H -0.05 2.83 0.29
H 1.00 2.79 1.56
H 1.44 -0.71 1.67
H 0.77 0.64 2.72

Product (Å), at +6.1 kcal/mol:
C -2.00 -2.39 -0.05
C -0.78 -1.64 0.43
C -0.10 -0.84 -0.62
C 0.51 0.35 -0.51
C 1.03 1.04 -1.75
C 0.70 1.11 0.74
N 0.29 2.46 0.65
C 1.34 0.62 1.81
O -0.41 -1.72 1.58
H -1.72 -3.08 -0.85
H -2.44 -2.95 0.77
H -2.73 -1.70 -0.46
H -0.20 -1.25 -1.62
H 0.50 1.97 -1.93
H 2.08 1.29 -1.62
H 0.92 0.39 -2.62
H -0.62 2.56 0.22
H 0.30 2.92 1.54
H 1.70 -0.39 1.81
H 1.50 1.23 2.69

Bond lengths, start to saddle to product (Å; atoms in order): C8–O9 1.42, 1.94, 2.93


CC/C(=N/O)C(N)=O → CCC(=C=O)N=O.N (loss of ammonia)

Reactant (Å):
C 1.33 1.13 1.22
C -0.15 1.28 0.87
C -0.55 0.35 -0.24
N -0.90 0.87 -1.36
O -1.31 0.03 -2.39
C -0.54 -1.12 0.10
N -0.02 -1.96 -0.85
O -1.00 -1.52 1.15
H 1.96 1.40 0.37
H 1.59 1.78 2.05
H 1.57 0.11 1.51
H -0.76 1.05 1.74
H -0.37 2.29 0.54
H -1.32 -0.88 -2.08
H 0.64 -1.58 -1.51
H 0.11 -2.91 -0.56

Transition state (Å), 45.2 kcal/mol above it:
C 1.30 1.36 1.38
C -0.18 1.42 1.01
C -0.58 0.41 -0.04
N -0.83 0.90 -1.31
O -1.32 0.16 -2.17
C -0.65 -0.88 0.39
N -0.17 -2.11 -1.47
O -0.72 -1.74 1.16
H 1.92 1.51 0.50
H 1.54 2.12 2.12
H 1.55 0.38 1.81
H -0.80 1.31 1.90
H -0.42 2.39 0.57
H -1.00 -2.09 -2.04
H 0.59 -1.75 -2.04
H 0.05 -3.06 -1.20

Product (Å), at +39.4 kcal/mol:
C 1.06 1.47 1.01
C -0.47 1.49 0.98
C -1.04 0.41 0.11
N -1.14 0.63 -1.27
O -1.52 -0.29 -1.98
C -1.37 -0.82 0.54
N 0.89 -2.11 -1.06
O -1.72 -1.87 0.83
H 1.45 1.59 -0.00
H 1.44 2.28 1.62
H 1.43 0.53 1.40
H -0.87 1.40 1.99
H -0.83 2.43 0.58
H 0.22 -1.89 -1.78
H 1.79 -1.78 -1.39
H 0.95 -3.12 -1.01

Bond lengths, start to saddle to product (Å; atoms in order): O5–H14 0.97, 2.28, 2.37; C6–N7 1.37, 2.28, 3.05; N7–H14 2.08, 1.01, 1.01